Computed reactions, easiest found (gas phase, electronic energies; products apart; ±0.7 kcal/mol)

From C=C=C(NSN)ONC

| product | barrier (kcal/mol) | reaction energy (kcal/mol) |
|---|---|---|
| C=CC(=O)NSN.C=N | 18.2 | -58.1 |
| CC#CNSN.CN=O | 44.5 | 18.1 |